Addition, calculated (gas phase, no zero-point energy; relative to the pair in contact)

barrier, reaction energy in eV
C=C=CS.C=[NH2+] | C=C(C=S)C[NH3+] | 0.07 ± 0.02 | -1.83 ± 0.02
C=C=CC=C.[BH4-] | [BH3-]C/C=C/C=C | 0.78 ± 0.02 | -1.80 ± 0.02
C=C=CN.C[S-] | [CH2-]/C(=C/N)SC | 0.61 ± 0.02 | 0.36 ± 0.02
C=C=Cc1ccccc1.C[O-] | COC/[C-]=C\c1ccccc1 | 0.52 ± 0.02 | 0.38 ± 0.02
C=C=COC.[CH2-]C#N | C#C[N-]/C(C)=C/OC | 1.89 ± 0.02 | -0.32 ± 0.02
C=C=CS(C)=O.C[S-] | C=[C-]C(SC)S(C)=O | 0.71 ± 0.03 | 0.69 ± 0.03
C=C=CC(=C)C.[CH2-]C#N | C=C(C)/C=[C-]/CCC#N | 0.53 ± 0.03 | -0.70 ± 0.03
C=C=COC(F)(F)F.CC#[O+] | C#CC(OC(F)(F)F)C(C)=[OH+] | 0.78 ± 0.03 | -0.22 ± 0.03
C=C=CBr.[Br-] | [CH2-]/C(Br)=C\Br | 1.06 ± 0.02 | 1.00 ± 0.02
C=C=CCC#N.C=C[O-] | C=[C-]C(CC#N)OC=C | 0.90 ± 0.03 | 0.75 ± 0.03